Computed reactions, easiest found (gas phase, no zero-point energy; products apart; closed-shell steps only)

reactant: CCOCOC(=O)CCN
product: CCOCO/C(O)=C/CN
barrier: 333 ± 3 kJ/mol
reaction energy: 95 ± 3 kJ/mol

reactant: CCOCOC(=O)CCN
product: CC=O.COC(=O)CCN
barrier: 359 ± 3 kJ/mol
reaction energy: 33 ± 3 kJ/mol

reactant: CC(=N)C#C/C=N\C=C\CS
product: CC([NH-])=C=C1C=[N+]=CC1CS
barrier: 136 ± 3 kJ/mol
reaction energy: 102 ± 9 kJ/mol

reactant: CC1=C(O)[C@@H](P)O[C@@H](C)CC1
product: C/C(CCC(C)O)=C(\O)C=P
barrier: 192 ± 3 kJ/mol
reaction energy: 7 ± 3 kJ/mol

reactant: CC1=C(O)[C@@H](P)O[C@@H](C)CC1
product: C/C=C/C/C(C)=C(/O)C(O)P
barrier: 322 ± 3 kJ/mol
reaction energy: 42 ± 3 kJ/mol

reactant: CC1=C(O)[C@@H](P)O[C@@H](C)CC1
product: CC(=C=O)CCC(C)OCP
barrier: 380 ± 3 kJ/mol
reaction energy: 57 ± 3 kJ/mol

reactant: CC1=C(O)[C@@H](P)O[C@@H](C)CC1
product: C[C@@H]1O[C@H](P)[C@@H](O)[C@@]2(C)C[C@@H]12
barrier: 467 ± 4 kJ/mol
reaction energy: 22 ± 3 kJ/mol

reactant: CC1=C(O)[C@@H](P)O[C@@H](C)CC1
product: C=COC(P)/C(O)=C(/C)CC
barrier: 486 ± 3 kJ/mol
reaction energy: 75 ± 3 kJ/mol

reactant: OCOCCC#CCSCO
product: C=C=CCCOCO.OC=S
barrier: 171 ± 3 kJ/mol
reaction energy: 47 ± 3 kJ/mol

reactant: OCOCCC#CCSCO
product: C=O.OCCC#CCSCO
barrier: 208 ± 3 kJ/mol
reaction energy: 79 ± 3 kJ/mol

reactant: OCOCCC#CCSCO
product: C=O.OCOCCC#CCS
barrier: 242 ± 3 kJ/mol
reaction energy: 92 ± 3 kJ/mol

reactant: OCOCCC#CCSCO
product: C=C=C(O)CCOCO.C=S
barrier: 274 ± 3 kJ/mol
reaction energy: 108 ± 3 kJ/mol

reactant: OCOCCC#CCSCO
product: OCOCCC1=CCSCO1
barrier: 303 ± 3 kJ/mol
reaction energy: -115 ± 3 kJ/mol